Loss of formaldehyde, calculated reaction energy (gas phase, electronic energies; products apart; closed-shell steps only; machine-learned potential, ±3 kJ/mol)

reaction energy in kJ/mol
CN(/C=C1/NO1)CO → C/N=C/C1NO1.C=O: 15
CN=C=C(C)C(C)(C)OC → C/N=C\C(C)=C(C)C.C=O: 34
C=N[C@@](CC)(CO)[C@H](C)N → C=O.CC/C(=N\C)C(C)N: 70
CN(/C=C1/NO1)CO → C/N=C\C1NO1.C=O: 37
COC(=S)/C(CN)=C(\C)F → C=O.CC(F)C(=C=S)CN: 122
CO[C@@H]1O[C@](F)(OC)C1=O → C=O.COC1OC(F)=C1O: 197
C[C@@]1(C=O)CC[C@@H](C=N)S1 → C=C1CCC(C=N)S1.C=O: 132